Computed reactant, transition state and product (gas phase, electronic energies; machine-learned potential, ±3 kJ/mol)

C[BH-](C)[O+](C)CC1CO1 → C[BH-](C)[O+](C)CC(C)=O

Reactant (Å):
C 1.26 -0.28 0.04
O -0.05 0.10 0.51
C -0.01 1.12 1.51
C 1.32 -1.76 -0.10
C 2.59 -2.45 0.09
O 1.60 -2.47 1.11
H 1.44 0.22 -0.91
H 2.00 0.05 0.78
H 0.52 0.73 2.38
H 0.49 2.01 1.13
H -1.03 1.35 1.77
H 0.55 -2.21 -0.72
H 3.48 -1.88 0.32
H 2.75 -3.40 -0.41
C -0.88 1.84 -1.31
B -1.17 0.37 -0.75
C -2.60 0.12 -0.08
H -1.49 1.99 -2.21
H -1.17 2.64 -0.62
H 0.15 2.02 -1.61
H -0.82 -0.52 -1.50
H -2.92 0.92 0.60
H -2.67 -0.82 0.46
H -3.35 0.08 -0.87

Transition state (Å), 253 kJ/mol above it:
C 1.32 -0.18 0.13
O -0.00 0.16 0.54
C -0.07 1.13 1.59
C 1.45 -1.70 0.28
C 2.67 -2.26 -0.34
O 1.23 -2.16 1.51
H 1.47 0.14 -0.90
H 2.04 0.31 0.78
H 0.46 0.72 2.45
H 0.37 2.07 1.27
H -1.12 1.26 1.82
H 0.62 -2.13 -0.33
H 3.42 -2.69 0.31
H 2.66 -2.56 -1.38
C -0.88 1.74 -1.38
B -1.11 0.30 -0.74
C -2.54 0.03 -0.08
H -1.50 1.83 -2.27
H -1.17 2.56 -0.72
H 0.15 1.94 -1.70
H -0.71 -0.62 -1.42
H -2.91 0.86 0.54
H -2.58 -0.88 0.52
H -3.28 -0.09 -0.89

Product (Å), at -115 kJ/mol:
C 0.93 -0.56 -0.25
O -0.26 -0.13 0.38
C -0.03 0.62 1.58
C 1.60 -1.71 0.47
C 2.78 -2.31 -0.25
O 1.21 -2.13 1.53
H 0.66 -0.86 -1.26
H 1.64 0.28 -0.33
H 0.51 -0.01 2.28
H 0.54 1.52 1.34
H -1.00 0.89 1.97
H 2.42 -3.07 -0.94
H 3.45 -2.78 0.46
H 3.32 -1.56 -0.84
C -0.80 1.96 -1.18
B -1.41 0.55 -0.72
C -2.78 0.59 0.09
H -1.43 2.36 -1.97
H -0.79 2.71 -0.38
H 0.21 1.90 -1.60
H -1.36 -0.31 -1.57
H -2.84 1.37 0.85
H -3.02 -0.36 0.57
H -3.59 0.80 -0.62

Changing bonds at start, saddle and product (Å; atoms numbered as listed): C4–H12 1.08, 1.12, 2.12; C5–O6 1.43, 2.35, 2.39; C5–H12 2.20, 2.06, 1.09


C=C1NC(F)=CCO1 → C=C=O.C=CC(=N)F (retro-[4+2] cycloaddition)

Reactant (Å):
C -0.03 0.07 -2.35
C -0.02 -0.02 -1.02
N -0.03 1.09 -0.16
C -0.37 0.94 1.16
F -0.91 2.04 1.69
C -0.17 -0.20 1.80
C 0.49 -1.23 0.94
O -0.06 -1.22 -0.39
H -0.11 1.03 -2.83
H 0.04 -0.83 -2.94
H -0.15 1.99 -0.58
H -0.51 -0.38 2.80
H 0.32 -2.24 1.31
H 1.57 -1.07 0.86

Transition state (Å), 115 kJ/mol above it:
C -0.01 0.11 -2.45
C 0.31 -0.14 -1.16
N -0.25 0.91 -0.25
C -0.06 0.97 1.05
F -0.08 2.19 1.58
C 0.20 -0.15 1.84
C -0.08 -1.36 1.29
O 0.99 -1.05 -0.63
H -0.52 1.02 -2.73
H 0.35 -0.55 -3.22
H -0.52 1.77 -0.70
H 0.79 -0.02 2.74
H 0.30 -2.27 1.72
H -0.87 -1.47 0.56

Product (Å), at 41 kJ/mol:
C -0.34 -0.28 -2.99
C 0.45 -1.00 -2.23
N 0.06 1.12 -0.05
C 0.01 1.22 1.20
F -0.03 2.43 1.81
C -0.02 0.13 2.17
C 0.17 -1.14 1.81
O 1.15 -1.66 -1.57
H -0.86 0.55 -2.55
H -0.45 -0.55 -4.02
H 0.10 2.04 -0.48
H -0.19 0.42 3.20
H 0.14 -1.93 2.56
H 0.35 -1.42 0.79

Bond lengths, start to saddle to product (Å; atoms in order): C2–N3 1.40, 1.51, 3.06; C7–O8 1.44, 2.22, 3.56